Lowest calculated barriers found (gas phase, no zero-point energy; products apart; closed-shell steps only)

Reactant: CN1CC=C1C(C)(C)Cl
Product: C=C/C(=N/C)C(C)(C)Cl
Reaction energy: -7.6 ± 0.6 kcal/mol
Barrier: 32.1 ± 0.7 kcal/mol

Reactant: CN1CC=C1C(C)(C)Cl
Product: C=C/C(=N\C)C(C)(C)Cl
Reaction energy: -14.1 ± 0.7 kcal/mol
Barrier: 42.2 ± 0.7 kcal/mol

Reactant: CN1CC=C1C(C)(C)Cl
Product: CC(C)=C1C=CN1C.Cl
Reaction energy: +19.3 ± 0.6 kcal/mol
Barrier: 48.2 ± 0.6 kcal/mol

Reactant: CN1CC=C1C(C)(C)Cl
Product: C=C(C)C1=CCN1C.Cl
Reaction energy: +17.2 ± 0.6 kcal/mol
Barrier: 49.4 ± 0.7 kcal/mol

Reactant: CN1CC=C1C(C)(C)Cl
Product: C=NC/C=C/C(C)(C)Cl
Reaction energy: -11.4 ± 0.6 kcal/mol
Barrier: 68.4 ± 2.1 kcal/mol

Reactant: CN1CC=C1C(C)(C)Cl
Product: C.CC(C)(Cl)C1=CC=N1
Reaction energy: +40.8 ± 0.7 kcal/mol
Barrier: 82.3 ± 2.1 kcal/mol

Reactant: C[C@@H](Cl)[C@H]1SCC=C1F
Product: C=C[C@@H](F)C(=S)[C@@H](C)Cl
Reaction energy: +21.3 ± 0.6 kcal/mol
Barrier: 67.7 ± 0.6 kcal/mol

Reactant: C/C([O-])=N/[N+](=O)O
Product: CC(=O)N[N+](=O)[O-]
Reaction energy: -6.7 ± 0.5 kcal/mol
Barrier: 33.4 ± 0.5 kcal/mol

Reactant: CC(=C/N=O)/C=[N+](/C)[O-]
Product: CN1O[C@@]2(C)C=NO[C@@H]12
Reaction energy: -9.3 ± 2.1 kcal/mol
Barrier: 30.0 ± 2.1 kcal/mol

Reactant: CC(=C/N=O)/C=[N+](/C)[O-]
Product: CC1=CN(C)OC1N=O
Reaction energy: +0.4 ± 2.1 kcal/mol
Barrier: 33.6 ± 2.1 kcal/mol

Reactant: CC(=C/N=O)/C=[N+](/C)[O-]
Product: C=C1C=NOC1N(C)O
Reaction energy: -16.5 ± 2.1 kcal/mol
Barrier: 34.2 ± 2.1 kcal/mol